Loss of hydrogen cyanide: 12 computed examples (electronic energies, gas phase; closed-shell steps only; from a machine-learned potential)

(barrier; kJ/mol)
B/C=N/N(C=O)CN(C)C → BO/C=N/CN(C)C.C#N: 208 ± 3
C=N[C@](C)(/C(C)=N/C)[C@@H](C)F → C#N.CN/C(C)=C(/C)C(C)F: 187 ± 3
C/C(=C\S)C(C)C=N → C#N.C/C=C(/C)CS: 190 ± 2
C=NB1OCSN=C1Cl → C#N.ClC1=NSCOB1: 215 ± 3
C/C(=C\S)C(C)C=N → C#N.C/C=C(\C)CS: 186 ± 2
N#CC(N)C#CC=N → C#N.N=C=C=C=CN: 295 ± 2
C=NCC#CS → C#N.C=C=CS: 174 ± 2
CCSN(C=N)C1=NC1 → C#N.CCS/N=C1/CN1: 202 ± 3
C=CC(S)/C(NN=C)=C(\C)O → C#N.C=C[C@H](S)C(=N)[C@H](C)O: 169 ± 3
C=NC(N=C)N(N)O → C#N.C/N=C/N(N)O: 202 ± 2
C=C(ON)C(C)/C(S)=N/C=N → C#N.C=C(ON)C(C)C(=N)S: 270 ± 3
C[C@H](C=N)[C@]1(C)[C@H](F)[C@H]1CN → C#N.CC[C@]1(C)[C@H](F)[C@H]1CN: 460 ± 9